Addition, calculated (electronic energies, gas phase; relative to separate molecules; closed-shell steps only; ±0.7 kcal/mol)

(barrier, reaction energy; kcal/mol)
- CC(=O)CCC(=O)F.c1c[nH]cn1 → CC(=O)CC[C@@](O)(F)[C@@H]1N=C=CN1: 95.1, 67.3
- C=CCCC(=O)F.c1c[nH]cn1 → O=C(F)CCCCC1C=NC=N1: 50.8, -9.2
- CS.O=C(F)CCO → CSC(O)(F)CCO: 42.6, -0.9
- C1=CCC=C1.NCCC(=O)F → NC/C=C(/F)OC1CC=CC1: 49.1, 13.3
- C=P.CS(=O)(=O)CC(=O)F → CPOS(C)(=O)=CC(=O)F: 31.7, -7.6
- O=C(F)CF.c1ccoc1 → F/C=C(/F)OC1CC=CO1: 52.6, 23.0